Loss of methylamine: 6 computed examples (gas phase, no zero-point energy; products apart; closed-shell steps only; ±3 kJ/mol)

(reaction energy; kJ/mol)
- C=CC(O)(CN)NC → C=CC(=O)CN.CN: 43
- CN[C@H](O)CP1S[C@@H]1C → CC1SP1CC=O.CN: 61
- CNC1C=CCC1=C=S → CN.S=C=C1C=CC=C1: 34
- CC(S)(Cl)CN → CC(=S)Cl.CN: 96
- COC1=CCC1(O)CN → CN.COC1=CCC1=O: 64
- C/C(P)=C(\CN)NC=O → CC(P)=C=NC=O.CN: 172